[1,2] shift of a group, calculated (gas phase, electronic energies; closed-shell steps only; machine-learned potential)

(reaction energy, barrier; kcal/mol)
CC1=[S+][C-]=CC1(C)Cl | CC1=C[C]SC1(C)Cl | -21.0 ± 0.6 | 11.1 ± 0.6
NSC(F)=C=S | N[S+]=C=C(F)[S-] | 12.8 ± 0.4 | 41.7 ± 0.4
OCC1NOCCS1 | [O-][NH+]1CCSC1CO | 9.8 ± 0.6 | 57.1 ± 2.1
CC1(C)CCBC1=N | CC1(C)[C]NBCC1 | 11.7 ± 0.6 | 61.1 ± 0.6
[NH2+]=C(C[N+](=O)[O-])c1ccc(C(F)(F)F)cc1 | [NH2+]=C(CON=O)c1ccc(C(F)(F)F)cc1 | -8.0 ± 1.1 | 65.6 ± 1.1
[NH2+]=CC[N+](=O)[O-] | [NH2+]=CCON=O | -8.6 ± 0.4 | 66.7 ± 0.4